Computed reactions, easiest found (gas phase, electronic energies; reactants and products apart; closed-shell steps only)

reaction, barrier, reaction energy (eV)
C=CSC(C)(C)CF -> C=C(C)CF.CC=S | 2.07 ± 0.03 | 0.92 ± 0.02
C=CSC(C)(C)CF -> CC(C)=CF.CC=S | 2.17 ± 0.03 | 0.82 ± 0.03
C=CSC(C)(C)CF -> C=CSCC(C)(C)F | 2.49 ± 0.02 | -0.24 ± 0.02
C=CSC(C)(C)CF -> C=C(C)CF.C=CS | 2.97 ± 0.03 | 1.04 ± 0.02
C=CSC(C)(C)CF -> CC(C)(CF)C1CS1 | 3.07 ± 0.09 | -0.24 ± 0.02
C=CSC(C)(C)CF -> C=CSCC(C)CF | 3.98 ± 0.02 | 0.07 ± 0.02
C=CSC(C)(C)CF -> C[C@H]1C[C@@](C)(CF)S1 | 4.18 ± 0.03 | -0.31 ± 0.02
C#N.COC(=O)CF -> CO/C(=C\F)OC=N | 2.13 ± 0.02 | 0.99 ± 0.02
C#N.COC(=O)CF -> C/N=C\OC(=O)CF | 3.44 ± 0.03 | -0.33 ± 0.02
NC1=C(C=O)C(O)CC1 -> NC1=CCC=C1C=O.O | 2.43 ± 0.03 | 0.76 ± 0.03
NC1=C(C=O)C(O)CC1 -> NC(=C=CO)CCC=O | 2.51 ± 0.03 | 1.80 ± 0.03
NC1=C(C=O)C(O)CC1 -> NC1=C(C=O)C=CC1.O | 2.65 ± 0.03 | 0.51 ± 0.03
NC1=C(C=O)C(O)CC1 -> NC1=CCC(O)/C1=C/O | 3.08 ± 0.03 | 0.70 ± 0.03
NC1=C(C=O)C(O)CC1 -> N=C1CCC=C1C=O.O | 3.19 ± 0.03 | 0.75 ± 0.03
NC1=C(C=O)C(O)CC1 -> CCC(N)=C(C=O)C=O | 4.14 ± 0.03 | 0.00 ± 0.03
NC1=C(C=O)C(O)CC1 -> CCC(O)C(=C=N)C=O | 4.44 ± 0.03 | 1.23 ± 0.03